Easiest reactions found, calculated (electronic energies, gas phase; products apart; machine-learned potential)

**C=C1CN=C1CCN**
  C=C=C(CCN)N=C   Ea = 1.84 ± 0.02 eV, energy change +0.61 ± 0.02 eV  (ring opening)
  C=C1CN/C1=C\CN   Ea = 2.35 ± 0.02 eV, energy change +0.23 ± 0.02 eV
  C1CC2=C(CN1)CN2   Ea = 3.13 ± 0.03 eV, energy change +0.08 ± 0.02 eV
  C=C1CN/C1=C/CN   Ea = 3.35 ± 0.02 eV, energy change +0.30 ± 0.02 eV  ([1,3] hydrogen shift)
  CC1=CN=C1CCN   Ea = 4.03 ± 0.03 eV, energy change +1.36 ± 0.02 eV  ([1,3] hydrogen shift)

---

**C=CC(S)ON=C=O**
  O=NC(=O)C/C=C/S   Ea = 1.43 ± 0.02 eV, energy change +0.28 ± 0.09 eV  ([3,3] sigmatropic shift)
  C=CC(=O)S.N#CO   Ea = 1.79 ± 0.02 eV, energy change -1.34 ± 0.02 eV
  C=CC=S.O=C=NO   Ea = 1.87 ± 0.02 eV, energy change +0.51 ± 0.02 eV
  C=CC=O.N#COS   Ea = 2.32 ± 0.09 eV, energy change +0.14 ± 0.02 eV
  C=CC=S.O=CN=O   Ea = 2.37 ± 0.03 eV, energy change +1.33 ± 0.09 eV
  C[C@@H]1S[C@H]1ON=C=O   Ea = 2.55 ± 0.02 eV, energy change -0.22 ± 0.02 eV

---

**CP(=O)(N/C=C/[O-])p1[n+]#cn(Cl)c1=O**
  C=P([O-])(/[NH+]=C\C=O)p1[nH+][c-]n(Cl)c1=O   Ea = 1.46 ± 0.04 eV, energy change +0.23 ± 0.04 eV  ([1,4] hydrogen shift)
  CP(O)(NC=C=O)=P1=C([O-])N(Cl)C#[N+]1   Ea = 1.46 ± 0.04 eV, energy change -0.12 ± 0.04 eV  ([1,5] hydrogen shift)
  C.O=C/C=N\P(=O)=P1=C([O-])N(Cl)C#[N+]1   Ea = 3.18 ± 0.10 eV, energy change +1.18 ± 0.10 eV  (loss of methane)